Computed reactions and their energies (gas phase, no zero-point energy; relative to separate molecules; products apart, ions in contact; closed-shell steps only)

CONN=C=C(C)SC

| product | reaction energy (kcal/mol) | kind |
|---|---|---|
| CONC(C)(C#N)SC | -40.8 ± 0.6 | [1,3] shift of a group |
| C/[S+]=C(/C)C#N.CO[NH-] | 15.7 ± 2.1 | dissociation |
| C=O.CS/C(C)=C\N=N | -27.3 ± 0.6 | loss of formaldehyde |
| C=O.CS/C(C)=C/N=N | -27.8 ± 0.6 | loss of formaldehyde |


CCC1=C(N)CC1(C)O

| product | reaction energy (kcal/mol) | kind |
|---|---|---|
| C=C(N)/C(CC)=C(\C)O | -5.4 ± 0.6 | ring opening |
| C=C(N)/C(CC)=C(/C)O | -7.7 ± 0.7 | ring opening |
| C.C=C1C(=N)CC1(C)O | 19.6 ± 0.6 | loss of methane |
| C.CCC1=C(N)CC1=O | 1.1 ± 0.6 | loss of methane |
| CCC(=C=N)C(C)(C)O | 4.2 ± 0.6 |  |


CC1=N[C@H](S)C(=O)[C@@H](N)[C@@H]1F

| product | reaction energy (kcal/mol) | kind |
|---|---|---|
| CC1=[NH+][C@H]([S-])C(=O)[C@@H](N)[C@@H]1F | 18.0 ± 0.8 | [1,3] hydrogen shift |
| C[C@H]1N=CSC(=O)[C@@H](N)[C@@H]1F | 0.1 ± 0.8 |  |
| C=C1N[C@H](S)C(=O)[C@@H](N)[C@@H]1F | 4.2 ± 0.8 | [1,3] hydrogen shift |
| CC(=N/C(S)C=O)/C(F)=C/N | 22.7 ± 0.8 |  |


C=CC1NC1=C.CB(O)C(C)Cl

| product | reaction energy (kcal/mol) | kind |
|---|---|---|
| C=CC1([B-](C)(O)C(C)Cl)[NH2+]C1=C | 9.4 ± 0.8 | addition |


CC(Cl)(Br)SC1=CNN1

| product | reaction energy (kcal/mol) | kind |
|---|---|---|
| CC(Cl)(Br)SC(=N)C=N | -38.7 ± 0.7 | ring opening |
| CC(Cl)(Br)SC1=[NH+][N-]C1 | 12.2 ± 0.6 | [1,2] hydrogen shift |
| C[C@](Cl)(Br)S[C@H]1C=[NH+][N-]1 | 19.1 ± 0.6 | [1,2] hydrogen shift |
| C=C(Cl)Br.S=C1CNN1 | 10.0 ± 0.6 |  |


C[C@H]1CN[C@H]2SN1[C@@H]2C

| product | reaction energy (kcal/mol) | kind |
|---|---|---|
| C[C@H]1C[NH+]=C[C@@H](C)N1[S-] | 23.2 ± 2.1 | ring opening |
| [CH]NCC(C)[N+](=S)[CH-]C | 36.8 ± 0.7 |  |
| C/C=N/C(C)CNC=S | -23.2 ± 0.7 |  |


CB1NS1.CCC1=C(N)SN1N

| product | reaction energy (kcal/mol) | kind |
|---|---|---|
| CCC1([S+]2N=[B-]2C)C(N)SN1N | -13.4 ± 0.8 | addition |


CNC1(C(C)C)CCCC1

| product | reaction energy (kcal/mol) | kind |
|---|---|---|
| CCCC/C(=N\C)C(C)C | 5.7 ± 0.7 |  |
| CCC.CN=C1CCCC1 | 11.8 ± 0.7 |  |


OC1=CSCC1

| product | reaction energy (kcal/mol) | kind |
|---|---|---|
| OC1(C=S)CC1 | 21.3 ± 0.5 | [1,3] shift of a group |
| O=C1CCSC1 | -11.1 ± 0.4 | [1,3] hydrogen shift |
| C/C=C(/O)C=S | 7.5 ± 0.4 |  |
| CCSC=C=O | 10.0 ± 0.4 |  |


CC(C)=NCBr.C[C@H]1[C@H](O)[C@H]1Cl

| product | reaction energy (kcal/mol) | kind |
|---|---|---|
| C[C@@H]1[C@H](Cl)[C@H]1OC(C)(C)NCBr | -13.9 ± 0.8 | addition |
| C.C/C(=N\CBr)O[C@H]1[C@H](C)[C@@H]1Cl | -6.5 ± 0.8 |  |


CCC(C)(CC)N(C)CS

| product | reaction energy (kcal/mol) | kind |
|---|---|---|
| CCC(C)(CC)[NH+](C)C[S-] | 13.1 ± 0.7 | [1,3] hydrogen shift |
| C/C=C(/C)CC.CNCS | 13.4 ± 0.7 |  |
| CCC(CC)CN(C)CS | -1.4 ± 0.7 |  |


C=CNCC(=O)/C=C/O

| product | reaction energy (kcal/mol) | kind |
|---|---|---|
| C=C(/C=C/O)OCC=N | 15.7 ± 0.6 | [3,3] sigmatropic shift |
| C=CNCC(=O)CC=O | -2.5 ± 0.6 | [1,3] hydrogen shift |
| C/C=N/CC(=O)/C=C/O | -2.7 ± 0.6 | [1,3] hydrogen shift |
| C=C1NC/C(=C/CO)O1 | 5.0 ± 0.6 |  |